Calculated reactions, lowest barriers found (gas phase, electronic energies; products apart; closed-shell steps only; machine-learned potential, ±0.7 kcal/mol)

CCOC[C@H]1CCC[C@H]1F

| product | barrier (kcal/mol) | reaction energy (kcal/mol) | kind |
|---|---|---|---|
| CCOCC1C=CCC1.F | 58.1 | +13.9 | loss of hydrogen fluoride |